Lowest calculated barriers found (electronic energies, gas phase; reactants and products apart; closed-shell steps only)

CCC(C#CO)C(C)C
* C=CC.CCC=C=CO, barrier 56.2 ± 0.4 kcal/mol, reaction energy 17.4 ± 0.4 kcal/mol  (loss of propene)
* C=C.CC(C)C=C=CO, barrier 56.7 ± 0.4 kcal/mol, reaction energy 18.8 ± 0.4 kcal/mol  (loss of ethylene)
* CCC(C=C=O)C(C)C, barrier 63.7 ± 0.4 kcal/mol, reaction energy -29.2 ± 0.4 kcal/mol
* CC/C=C(\[C]O)C(C)C, barrier 79.9 ± 0.4 kcal/mol, reaction energy 17.7 ± 0.4 kcal/mol  ([1,2] shift of a group)


N#CC1=CCSN1N
* N#CC1=CCS[NH2+][N-]1, barrier 42.5 ± 2.1 kcal/mol, reaction energy 22.8 ± 0.6 kcal/mol  ([1,2] shift of a group)
* N#C/C(CC=S)=N\N, barrier 45.0 ± 0.6 kcal/mol, reaction energy -4.8 ± 0.6 kcal/mol
* N=C=C=CCSN=N, barrier 64.6 ± 0.6 kcal/mol, reaction energy 42.9 ± 0.6 kcal/mol


C#C[Si]1(F)CC1.C=C(O)N=O
* OC1=NOC([Si]2(F)CC2)=CC1, barrier 23.0 ± 0.8 kcal/mol, reaction energy -52.5 ± 0.8 kcal/mol  ([4+2] cycloaddition)
* C#C[Si@@]1(F)CC[C@@]2(CN2O)O1, barrier 33.5 ± 0.8 kcal/mol, reaction energy -72.9 ± 0.8 kcal/mol


C=C(CN)C(P)P
* C[C@@]1(CN)P[C@@H]1P, barrier 58.0 ± 0.5 kcal/mol, reaction energy -5.8 ± 0.5 kcal/mol
* C[C@@]1(CN)P[C@H]1P, barrier 58.4 ± 2.1 kcal/mol, reaction energy -4.7 ± 0.5 kcal/mol
* CC1(C(P)P)CN1, barrier 75.5 ± 0.5 kcal/mol, reaction energy 8.0 ± 0.5 kcal/mol
* C=CC(P)P.C=N, barrier 81.6 ± 2.1 kcal/mol, reaction energy 24.1 ± 0.5 kcal/mol